Calculated reaction energies (gas phase, no zero-point energy; ±0.7 kcal/mol)

reaction, reaction energy (kcal/mol)
C/N=C1\C(=O)SCCN1C -> C=NC1=C(O)SCCN1C | +23.6
C/N=C1\C(=O)SCCN1C -> CNC(=C=O)N(C)CC=S | +46.4
C/N=C1\C(=O)SCCN1C -> C/N=C1\C(=O)S[CH-]C[NH+]1C | +62.7
C/N=C1\C(=O)SCCN1C -> C=CSC(=O)/C(=N/C)NC | +8.8
C/N=C1\C(=O)SCCN1C -> C=CN(C)/C(=N/C)C(O)=S | +15.3
C/N=C1\C(=O)SCCN1C -> C=CN(C)/C(=N/C)C(=O)S | +14.4